Computed reactant, transition state and product (electronic energies, gas phase; machine-learned potential, ±0.7 kcal/mol)

N#CCC(=O)SCC1CO1 → N#CCC(=O)S/C=C\CO

Reactant (Å):
C 1.5 -2.5 0.3
C 0.4 -1.5 -0.2
O -0.0 -1.4 -1.3
S -0.3 -0.6 1.2
C -1.5 0.4 0.3
C 2.7 -2.0 -0.3
N 3.8 -1.7 -0.7
C -0.9 1.6 -0.5
C -0.7 2.9 0.2
O -1.8 2.6 -0.7
H 1.5 -2.5 1.4
H 1.2 -3.5 -0.1
H -2.2 0.8 1.1
H -2.0 -0.3 -0.4
H -0.3 1.3 -1.3
H -1.0 3.0 1.2
H 0.1 3.5 -0.2

Transition state (Å), 59.4 kcal/mol above it:
C 1.7 -1.9 0.9
C 0.7 -1.1 0.1
O 0.8 -0.8 -1.0
S -0.7 -0.7 1.1
C -1.8 0.0 -0.1
C 3.1 -1.6 0.4
N 4.1 -1.3 0.1
C -1.3 1.0 -1.0
C -0.6 2.2 -0.3
O -2.0 2.4 -0.2
H 1.6 -1.8 1.9
H 1.5 -3.0 0.6
H -2.3 1.3 0.3
H -2.5 -0.7 -0.5
H -1.5 1.0 -2.0
H -0.1 2.0 0.6
H -0.2 2.9 -1.0

Product (Å), at -7.0 kcal/mol:
C 2.0 -1.9 0.9
C 1.0 -1.2 -0.0
O 1.2 -1.0 -1.2
S -0.5 -0.9 0.8
C -1.5 -0.4 -0.6
C 3.4 -1.6 0.5
N 4.5 -1.4 0.2
C -1.7 0.9 -0.9
C -1.2 2.1 -0.2
O -2.2 3.1 0.1
H 1.8 -1.6 1.9
H 1.8 -3.0 0.8
H -2.7 2.7 0.8
H -2.0 -1.2 -1.1
H -2.4 1.1 -1.7
H -0.6 1.8 0.7
H -0.5 2.6 -0.9

Bond lengths, start to saddle to product (Å; atoms in order): C5-H13 1.09, 1.42, 3.53; C8-O10 1.43, 1.82, 2.41; O10-H13 2.60, 1.29, 0.96